Calculated relative energies of isomers, kcal/mol (electronic energies, gas phase; best shapes found; machine-learned potential, ±0.3 kcal/mol)

| isomer | energy |
|---|---|
| CC(=O)C1C=CCO1 | 0.0 |
| C=C(O)C1C=CCO1 | 10.7 |
| C[C@]1(O)[C@@H]2C=CO[C@@H]21 | 20.1 |